Loss of carbon dioxide: 6 computed examples (gas phase, electronic energies; products apart, ions in contact; closed-shell steps only; from a machine-learned potential)

barrier, reaction energy in kcal/mol
C[C@H](C(=O)[O-])[C@H]1CO1 → C/C=C/C[O-].O=C=O: 29.3 ± 0.4, +17.8 ± 0.3
COC1OC(=O)OC1=O → COC1OC1=O.O=C=O: 36.9 ± 0.4, +20.7 ± 0.4
CCC(=C=O)OC(=O)OOCl → CCC(=O)C(=O)OCl.O=C=O: 26.6 ± 2.2, -105.4 ± 0.8
NCC(C(=O)[O-])C1CC1 → O=C=O.[CH2-]C/C=C\CN: 65.2 ± 0.7, +55.5 ± 0.7
CC(C(=O)[O-])C1CCC1 → O=C=O.[CH2-]CC/C=C/C: 63.4 ± 0.4, +58.6 ± 2.1
CC(C(=O)[O-])C1CC1 → O=C=O.[CH2-]C/C=C/C: 61.9 ± 0.5, +51.4 ± 2.0